Calculated reactions, lowest barriers found (gas phase, electronic energies; products apart; from a machine-learned potential, ±4 kJ/mol)

**C#CCOP(=O)(O)OP(=O)(O)O**
* C#CCOP(=O)([O-])O[P+](O)(O)O, barrier 46 kJ/mol, ΔE 43 kJ/mol  ([1,5] hydrogen shift)
* C=C1COP(=O)(OP(=O)(O)O)O1, barrier 236 kJ/mol, ΔE -80 kJ/mol

* * *

**CSCOP(=O)(O)OP(=O)(O)O**
* CSCOP(=O)([O-])O[P+](O)(O)O, barrier 53 kJ/mol, ΔE 46 kJ/mol  ([1,5] hydrogen shift)
* CSCOP(=O)([O-])[OH+]P(=O)(O)O, barrier 253 kJ/mol, ΔE 133 kJ/mol  ([1,3] hydrogen shift)
* O=P(O)(O)OP1(O)(O)CSCO1, barrier 279 kJ/mol, ΔE 138 kJ/mol

* * *

**C#CCCOP(=O)(O)OP(=O)(O)O**
* C#CCCOP(=O)([O-])O[P+](O)(O)O, barrier 45 kJ/mol, ΔE 42 kJ/mol  ([1,5] hydrogen shift)
* C#CC=C.O=P(O)(O)OP(=O)(O)O, barrier 270 kJ/mol, ΔE 51 kJ/mol

* * *

**O=P(O)(O)OP(=O)(O)OCCCO**
* O=P([O-])(O)O[P+](O)(O)OCCCO, barrier 43 kJ/mol, ΔE 40 kJ/mol  ([1,5] hydrogen shift)
* O=P(O)(O)[OH+]P(=O)([O-])OCCCO, barrier 178 kJ/mol, ΔE 112 kJ/mol  ([1,3] hydrogen shift)
* O.O=P([O-])(O)O[P+]1(O)OCCCO1, barrier 306 kJ/mol, ΔE 122 kJ/mol  (loss of water)
* C=O.CCOP(=O)(O)OP(=O)(O)O, barrier 404 kJ/mol, ΔE 72 kJ/mol  (loss of formaldehyde)